Calculated reactions, lowest barriers found (electronic energies, gas phase; reactants and products apart; closed-shell steps only; machine-learned potential)

# CC(S)/C=C\C=O

| product | barrier (kcal/mol) | reaction energy (kcal/mol) |
|---|---|---|
| C[C@H]1C=C[C@@H](O)S1 | 42.3 ± 0.5 | -10.5 ± 0.5 |

# C=C[C@H](C)[C@@](N)([SiH3])CO

| product | barrier (kcal/mol) | reaction energy (kcal/mol) |
|---|---|---|
| C[C@H]1[C@H](C)OC[C@]1(N)[SiH3] | 53.3 ± 0.7 | -14.3 ± 0.7 |
| C[C@H]1CC[SiH2][C@@]1(N)CO | 54.7 ± 0.6 | -25.6 ± 0.6 |
| C/C=C/C.NC(=[SiH2])CO | 62.7 ± 0.6 | 32.3 ± 0.6 |
| C=C/C(C)=C(\[SiH3])CO.N | 76.1 ± 0.6 | 8.4 ± 0.6 |
| C=C[C@H](C)[C@@H](N)[SiH3].C=O | 89.0 ± 0.6 | 20.2 ± 0.6 |

# CN1CC=CC1.CNC(C)SO

| product | barrier (kcal/mol) | reaction energy (kcal/mol) |
|---|---|---|
| C[C@H](SO)N(C)[C@@H]1CCN(C)C1 | 56.5 ± 0.9 | -16.5 ± 0.8 |

# CCCSC(C)(C)S

| product | barrier (kcal/mol) | reaction energy (kcal/mol) |
|---|---|---|
| CC(C)=S.CCCS | 39.8 ± 0.6 | 18.2 ± 0.6 |
| CC(C)S.CCC=S | 67.8 ± 2.1 | 21.6 ± 0.6 |
| C=C(C)SCCC.S | 71.6 ± 2.1 | 20.3 ± 0.6 |
| CCCC(C)(C)SS | 76.5 ± 0.6 | -7.0 ± 0.6 |
| C.CCCSC(C)=S | 79.6 ± 0.6 | 7.9 ± 0.6 |

# C=C/C(=C\C(S)CS)OC

| product | barrier (kcal/mol) | reaction energy (kcal/mol) |
|---|---|---|
| C/C=C(\C=C(/S)CS)OC | 39.3 ± 0.7 | -2.2 ± 0.7 |
| COC1=CC[C@H]1[C@H](S)CS | 47.1 ± 0.7 | 5.8 ± 0.7 |
| C=C[C@H](OC)[C@H]1SC[C@@H]1S | 69.7 ± 0.7 | 2.0 ± 0.7 |

# S=C1CCCO1

| product | barrier (kcal/mol) | reaction energy (kcal/mol) |
|---|---|---|
| SC1=CCCO1 | 63.6 ± 0.4 | 14.3 ± 0.4 |
| C=C.O=C1CS1 | 67.1 ± 0.4 | 40.6 ± 0.4 |
| C=CCC(O)=S | 79.9 ± 0.4 | 8.3 ± 0.4 |
| O=CCCC=S | 82.4 ± 0.5 | 13.9 ± 0.4 |
| OCCC=C=S | 83.1 ± 0.4 | 26.7 ± 0.4 |